Calculated reactions, lowest barriers found (gas phase, no zero-point energy; products apart; closed-shell steps only; from a machine-learned potential)

Reactions of COCCC(=O)CC(C)=O
1. C=C(O)CCOC.C=C=O; barrier 56.0 ± 0.4 kcal/mol; ΔE = +36.2 ± 0.4 kcal/mol  (loss of ketene)
2. C=CC(=O)CC(C)=O.CO; barrier 59.1 ± 0.4 kcal/mol; ΔE = +15.8 ± 0.4 kcal/mol  (loss of methanol)
3. COCCC(=O)/C=C(/C)O; barrier 59.9 ± 0.4 kcal/mol; ΔE = -4.2 ± 0.4 kcal/mol  ([1,3] hydrogen shift)
4. COCC/C(O)=C\C(C)=O; barrier 60.9 ± 0.4 kcal/mol; ΔE = +6.7 ± 0.4 kcal/mol  ([1,3] hydrogen shift)
5. COC/C=C(\O)CC(C)=O; barrier 71.9 ± 0.4 kcal/mol; ΔE = +7.4 ± 0.4 kcal/mol  ([1,3] hydrogen shift)
6. C=C=O.COCCC(C)=O; barrier 93.3 ± 0.4 kcal/mol; ΔE = +26.6 ± 0.4 kcal/mol  (loss of ketene)
Reactions of COC(=O)CC(=O)Cc1ccco1
1. C=C1CC=CO1.COC(=O)C=C=O; barrier 62.1 ± 0.6 kcal/mol; ΔE = +40.9 ± 0.5 kcal/mol
2. COC(=O)C/C(O)=C\c1ccco1; barrier 66.6 ± 0.5 kcal/mol; ΔE = +5.8 ± 0.5 kcal/mol  ([1,3] hydrogen shift)
3. COC(=O)C[C@H]1C=C2OC=C[C@H]2O1; barrier 72.2 ± 0.5 kcal/mol; ΔE = +32.9 ± 0.5 kcal/mol
4. COC(=O)CC(=O)/C=C1/C=CCO1; barrier 89.8 ± 0.5 kcal/mol; ΔE = +10.1 ± 0.5 kcal/mol  ([1,5] hydrogen shift)
5. COCC(=O)Cc1ccco1.[C-]#[O+]; barrier 104.4 ± 0.5 kcal/mol; ΔE = +29.1 ± 0.5 kcal/mol  (loss of carbon monoxide)
Reactions of O=C(CB(O)O)Cc1ccc(F)cc1
1. O=C(/C=C1/C=CC(F)=CC1)CB(O)O; barrier 102.2 ± 1.0 kcal/mol; ΔE = +32.5 ± 1.0 kcal/mol  (hydrogen shift)